Computed reactions, easiest found (electronic energies, gas phase; relative to separate molecules; from a machine-learned potential, ±0.04 eV)

reaction, barrier, reaction energy (eV)
C=C=C=C1CN1.NC1C/C1=C/O >> C=C=C(C1=NC1)[C@@]1(CO)C[C@@H]1N  0.92  -2.25